[3,3] sigmatropic shift: 6 computed examples (gas phase, electronic energies; closed-shell steps only)

barrier, reaction energy in kJ/mol
C=CC(CC(C)=O)OC(=O)CC#N | CC(=O)C/C=C/COC(=O)CC#N | 179 ± 4 | 8 ± 4
C=CC(CC#N)OC(C)=O | CC(=O)OC/C=C/CC#N | 186 ± 3 | 2 ± 3
C=CC(COC)OC(C)=O | COC/C=C/COC(C)=O | 191 ± 2 | 4 ± 2
C=CC(OC(C)=O)B(O)O | CC(=O)OC/C=C/B(O)O | 195 ± 3 | 0 ± 3
C=CC(CF)OC(=O)CSC | CSCC(=O)OC/C=C\CF | 205 ± 3 | 7 ± 3
C#CCCC(=O)OC(C=C)CC#C | C#CCC(C=C)OC(=C)OC=C=C | 270 ± 2 | 165 ± 2